Easiest reactions found, calculated (gas phase, no zero-point energy; reactants and products apart; closed-shell steps only)

# C[C@@H](O)[C@](C)(N)F

| product | barrier (kJ/mol) | reaction energy (kJ/mol) | kind |
|---|---|---|---|
| C[C@H]1O[C@@]1(C)N.F | 132 ± 2 | +117 ± 2 | loss of hydrogen fluoride |
| C/C(N)=C(\C)O.F | 191 ± 2 | +69 ± 2 | loss of hydrogen fluoride |
| C=C(N)C(C)O.F | 323 ± 2 | +83 ± 2 | loss of hydrogen fluoride |
| C[C-](O)C(C)([NH3+])F | 344 ± 2 | +330 ± 2 | [1,3] hydrogen shift |
| C=C(F)C(C)O.N | 354 ± 2 | +116 ± 2 | loss of ammonia |
| CC(=O)C(C)(N)F.[H][H] | 409 ± 2 | +106 ± 2 | loss of hydrogen |
| CC(N)F.CC=O | 430 ± 2 | +73 ± 2 | loss of acetaldehyde |

---

# NCC1COCO1

| product | barrier (kJ/mol) | reaction energy (kJ/mol) | kind |
|---|---|---|---|
| OC1CNCOC1 | 283 ± 2 | -7 ± 2 |  |
| [NH3+]C[C-]1COCO1 | 297 ± 2 | +284 ± 2 | [1,3] hydrogen shift |
| N/C=C/COCO | 300 ± 2 | +22 ± 2 |  |
| NC/C=C/OCO | 340 ± 2 | +33 ± 2 |  |
| C=O.CC(=O)CN | 350 ± 2 | +32 ± 2 | loss of formaldehyde |
| C=C(CN)OCO | 350 ± 2 | +24 ± 2 |  |
| CC(CN)OC=O | 359 ± 9 | -86 ± 2 |  |
| COCC(=O)CN | 363 ± 9 | +8 ± 2 |  |
| NCCCOC=O | 369 ± 9 | -71 ± 2 |  |

---

# O=C(O)C1=CC1.c1ccncc1

| product | barrier (kJ/mol) | reaction energy (kJ/mol) | kind |
|---|---|---|---|
| O=C(O)[C@@]12C[C@@H]1[C@@H]1C=C[C@H]2C=N1 | 63 ± 4 | -138 ± 4 | [4+2] cycloaddition |
| O=C(O)C1=C[C@@H]1[C@@H]1C=CN=CC1 | 182 ± 4 | +31 ± 4 | addition |
| O=C(OC1C=NC=CC1)C1=CC1 | 235 ± 4 | +80 ± 4 | addition |

---

# C=C[C@@H](N)CC[C@@H](C)O

| product | barrier (kJ/mol) | reaction energy (kJ/mol) | kind |
|---|---|---|---|
| C[C@@H]1CC[C@H](N)CCO1 | 268 ± 3 | -39 ± 3 |  |
| C=CCCC(N)C=C.O | 296 ± 3 | +63 ± 3 | loss of water |
| C=C/C=C/CC(C)O.N | 314 ± 3 | +43 ± 3 | loss of ammonia |
| C=CC(N)CC.CC=O | 390 ± 3 | +55 ± 3 | loss of acetaldehyde |
| C[C@@H](O)[C@H]1CC[C@@H](N)C1 | 431 ± 3 | -72 ± 3 |  |

---

# BC.FC(F)(F)OC1=CC1

| product | barrier (kJ/mol) | reaction energy (kJ/mol) | kind |
|---|---|---|---|
| CBC1(OC(F)(F)F)CC1 | -14 ± 3 | -288 ± 3 | addition |
| CB/C=C(\C)OC(F)(F)F | 58 ± 3 | -329 ± 3 |  |
| CBC1=C(OC(F)(F)F)C1.[H][H] | 66 ± 3 | -42 ± 3 |  |

---

# CS(=O)(=O)C1=CC1.c1ccoc1

| product | barrier (kJ/mol) | reaction energy (kJ/mol) | kind |
|---|---|---|---|
| CS1(=O)=C2CC2C2C=COC2O1 | 131 ± 4 | +23 ± 4 | [4+2] cycloaddition |
| O=S(=O)(CC1C=CCO1)C1=CC1 | 260 ± 4 | -13 ± 4 | addition |

---

# C/C=C(/Cl)NN

| product | barrier (kJ/mol) | reaction energy (kJ/mol) | kind |
|---|---|---|---|
| CC=C=NN.Cl | 177 ± 2 | +86 ± 2 | loss of hydrogen chloride |
| CC/C(Cl)=N/N | 246 ± 2 | -69 ± 2 | [1,3] hydrogen shift |
| C=C/C(Cl)=N/N.[H][H] | 248 ± 2 | +78 ± 2 | loss of hydrogen |

---

# CC12CCNC(=N1)NO2

| product | barrier (kJ/mol) | reaction energy (kJ/mol) | kind |
|---|---|---|---|
| CC1=N/C(=[NH+]\[O-])NCC1 | 53 ± 3 | -160 ± 3 | ring opening |
| C=C.Cc1nc(=N)[nH]o1 | 78 ± 3 | -142 ± 3 | retro-[4+2] cycloaddition |

---

# FC1=C(Br)C1.OC1NC=CO1

| product | barrier (kJ/mol) | reaction energy (kJ/mol) | kind |
|---|---|---|---|
| O[C@@H]1N=C[C@@H]([C@@]2(Br)C[C@@H]2F)O1 | 94 ± 3 | -262 ± 3 | addition |
| O[C@@H]1N=C[C@H]([C@]2(F)C[C@H]2Br)O1 | 103 ± 3 | -264 ± 3 | addition |

---

# CCNC=O.N/N=C1C=C/1Br

| product | barrier (kJ/mol) | reaction energy (kJ/mol) | kind |
|---|---|---|---|
| C=CNC=O.N/N=C1/CC1Br | 155 ± 3 | -79 ± 3 |  |
| NNC1=C(Br)C1CCNC=O | 259 ± 3 | -94 ± 3 | addition |
| C[C@@H](NC=O)[C@H]1C(Br)=C1NN | 263 ± 3 | -112 ± 3 | addition |
| NNC1=CC1(Br)CCNC=O | 304 ± 3 | -135 ± 3 | addition |

---

# CC(C)C1=CC1.c1cc[nH]c1

| product | barrier (kJ/mol) | reaction energy (kJ/mol) | kind |
|---|---|---|---|
| CC(C)[C@@]12C[C@@H]1[C@H]1C=C[C@@H]2N1 | 77 ± 3 | -101 ± 3 | [4+2] cycloaddition |
| CC(C)C1(C2C=CN=C2)CC1 | 167 ± 3 | -124 ± 3 | addition |

---

# CC(=O)O.OB(O)C1=CC1

| product | barrier (kJ/mol) | reaction energy (kJ/mol) | kind |
|---|---|---|---|
| C=C(O)OC1(B(O)O)CC1 | 173 ± 3 | -26 ± 3 | addition |
| CC(O)(O)C1(B(O)O)C=C1 | 191 ± 3 | +8 ± 3 | addition |
| C[C@@H](O)O[C@@H]1C=C1B(O)O | 213 ± 3 | +43 ± 3 | addition |